Calculated reactions (electronic energies, gas phase; closed-shell steps only; from a machine-learned potential, ±0.02 eV)

Reactant: CN1CCC(CN)O1
Product: C=NCCC(O)CN
Barrier: 2.46 eV